Isomers, calculated energies in kJ/mol (gas phase, no zero-point energy; best shapes found; from a machine-learned potential)

| isomer | energy |
|---|---|
| C/C=C(/O)COCNC | 0 |
| CCNOCC(=O)CC | 66 ± 3 |
| C/C=C(/O)CONCC | 108 ± 3 |

---

| isomer | energy |
|---|---|
| C=C1CCNO/C1=C(/C)NC | 0 |
| CNC1(C)CC2=C1ONCC2 | 46 ± 3 |
| C[NH2+]C1(C)C=C2CCNO[C-]21 | 309 ± 3 |

---

| isomer | energy |
|---|---|
| CSSC(C)(C)C#N | 0 |
| CSC(C)(C#N)SC | 44 ± 2 |
| C/N=C1\S(=S)C1(C)C | 172 ± 2 |

---

| isomer | energy |
|---|---|
| C=CNP | 0 |
| C/C=N/P | 4 ± 1 |
| C/C=[NH+]/[PH-] | 71 ± 1 |

---

| isomer | energy |
|---|---|
| C/C=C/CNC=N | 0 |
| C=CC(C=N)CN | 41 ± 2 |
| C=C[C@H]1CN[C@@H]1N | 69 ± 2 |

---

| isomer | energy |
|---|---|
| O=C1CCPC1 | 0 |
| OC1=CCPC1 | 41 ± 2 |
| OC1=CPCC1 | 44 ± 2 |
| OC12CCP1C2 | 104 ± 2 |
| C=PCCC=O | 107 ± 2 |

---

| isomer | energy |
|---|---|
| C=C(Cl)CC=O | 0 |
| C=C(Cl)/C=C\O | 11 ± 2 |
| ClC1=CCOC1 | 14 ± 2 |
| C=C(Cl)/C=C/O | 14 ± 2 |
| O=C[C@H]1C[C@H]1Cl | 30 ± 2 |

---

| isomer | energy |
|---|---|
| CB1S[C@H](C)[C@@H]2C[C@H]12 | 0 |
| CC1C2CC2[BH-]2C[S+]21 | 124 ± 2 |
| C[C@H]1SBC[C@H]2C[C@H]21 | 152 ± 2 |

---

| isomer | energy |
|---|---|
| CONB(S)C=O | 0 |
| CONB1SC1O | 62 ± 2 |
| CO/N=[B-](/[SH2+])C=O | 216 ± 2 |

---

| isomer | energy |
|---|---|
| C=C/C(N)=N/C(S)=C\C | 0 |
| C=C/C(N)=[NH+]/C([S-])=C\C | 40 ± 3 |
| C=C/C(N)=[NH+]\C([S-])=C/C | 77 ± 3 |
| C=C1[C-](N)[NH+]=C(S)C1C | 86 ± 3 |
| C=C=C(N)N/C(S)=C\C | 120 ± 3 |
| C=C=C(N)[NH2+]/C([S-])=C\C | 208 ± 3 |
| C=C=C([NH-])/[NH+]=C(/S)CC | 255 ± 3 |